Computed reactions, easiest found (gas phase, no zero-point energy; products apart; closed-shell steps only; machine-learned potential)

From CNCC(C)(C)C#COC
  C=N.COC(C)=C=C(C)C   barrier 98.7 ± 0.7 kcal/mol; energy change 2.2 ± 0.7 kcal/mol
  C=NC.COC#CC(C)C   barrier 101.8 ± 0.7 kcal/mol; energy change 20.8 ± 0.7 kcal/mol

From CC/C(C)=C(\S)SC
  CC/C(C)=C(\[S-])[SH+]C   barrier 36.9 ± 0.6 kcal/mol; energy change 33.0 ± 0.6 kcal/mol  ([1,3] hydrogen shift)
  C.C=C(CC)C(=S)S   barrier 67.0 ± 2.1 kcal/mol; energy change 11.4 ± 0.6 kcal/mol  (loss of methane)
  C.C=C(C)C(=S)SC   barrier 67.7 ± 0.6 kcal/mol; energy change 8.6 ± 0.6 kcal/mol  (loss of methane)